Calculated start, saddle point and product (gas phase, electronic energies; ±0.7 kcal/mol)

CC(=O)[S+]1CC1F → C=CF.CC1=[S+]O1

Start (Å)
C -0.127 1.459 -1.287
S -1.037 0.387 -0.091
C -0.341 0.144 -1.856
F -1.279 -0.018 -2.760
H 0.870 1.699 -0.938
H -0.759 2.265 -1.635
H 0.444 -0.601 -1.873
C 0.107 -1.087 2.059
C 0.535 -0.344 0.850
O 1.583 -0.128 0.368
H 0.982 -1.495 2.556
H -0.576 -1.886 1.765
H -0.430 -0.410 2.722

Saddle point (Å), 61.1 kcal/mol above the start
C 0.441 1.409 -1.964
S -0.882 -0.035 -0.027
C -0.038 0.343 -2.626
F -1.326 0.255 -2.901
H 1.494 1.456 -1.734
H -0.196 2.253 -1.738
H 0.535 -0.512 -2.958
C -0.213 -1.050 2.685
C -0.019 -0.478 1.354
O 1.016 -0.097 0.769
H 0.747 -1.179 3.177
H -0.734 -2.003 2.583
H -0.854 -0.379 3.258

Product (Å), +54.2 kcal/mol from the start
C -0.174 1.615 -2.717
S 1.195 0.134 0.323
C -0.385 0.354 -2.408
F -0.580 0.002 -1.071
H -0.030 1.872 -3.754
H -0.158 2.396 -1.972
H -0.444 -0.517 -3.036
C -0.328 -1.170 2.529
C 0.763 -0.538 1.800
O 1.934 -0.233 2.108
H 0.029 -1.533 3.488
H -0.738 -1.976 1.922
H -1.112 -0.422 2.668

Bond lengths, start to saddle to product (Å; atoms in order): C1-S2 1.84, 2.75, 3.65; S2-C3 1.91, 2.76, 3.16; S2-O10 2.71, 2.06, 1.97


C[Si](C)(C)C1CCOC1=O → C[Si](C)(C)OC1=CCCO1 ([1,3] shift of a group)

Start (Å)
C 2.106 -0.405 2.144
O 2.620 0.513 1.168
C 1.601 1.065 0.462
O 1.789 1.939 -0.337
C 0.292 0.399 0.827
C 0.739 -0.831 1.622
Si -0.773 0.063 -0.703
C 0.281 -0.840 -1.949
C -1.399 1.671 -1.394
C -2.197 -1.018 -0.160
H 2.031 0.117 3.099
H 2.821 -1.217 2.234
H -0.246 1.104 1.469
H 0.845 -1.698 0.970
H 0.056 -1.096 2.426
H 1.132 -0.231 -2.253
H 0.660 -1.783 -1.554
H -0.302 -1.072 -2.843
H -0.565 2.334 -1.620
H -2.056 2.178 -0.686
H -1.965 1.503 -2.312
H -2.822 -1.284 -1.014
H -2.830 -0.501 0.564
H -1.851 -1.946 0.299

Saddle point (Å), 39.8 kcal/mol above the start
C 2.086 -0.668 2.226
O 2.309 0.250 1.116
C 1.112 0.715 0.770
O 0.961 1.509 -0.213
C 0.030 0.054 1.335
C 0.607 -1.090 2.142
Si -0.511 0.397 -0.864
C 0.601 -0.671 -1.909
C -1.223 1.902 -1.715
C -2.072 -0.632 -0.562
H 2.301 -0.124 3.144
H 2.793 -1.480 2.103
H -0.827 0.627 1.661
H 0.501 -2.050 1.634
H 0.174 -1.186 3.135
H 1.392 -0.092 -2.380
H 1.066 -1.461 -1.316
H 0.006 -1.157 -2.685
H -0.447 2.496 -2.192
H -1.724 2.542 -0.984
H -1.968 1.609 -2.455
H -2.589 -0.804 -1.512
H -2.770 -0.119 0.102
H -1.837 -1.601 -0.119

Product (Å), +1.8 kcal/mol from the start
C 2.213 -0.733 2.207
O 1.853 -0.034 0.997
C 0.521 0.239 1.117
O 0.057 1.088 0.200
C -0.098 -0.385 2.123
C 0.906 -1.277 2.803
Si -0.642 0.576 -1.231
C 0.509 -0.617 -2.066
C -0.873 2.135 -2.203
C -2.267 -0.241 -0.850
H 2.672 -0.006 2.879
H 2.939 -1.497 1.945
H -1.145 -0.298 2.351
H 0.748 -2.329 2.553
H 0.909 -1.193 3.888
H 1.469 -0.147 -2.280
H 0.697 -1.482 -1.429
H 0.084 -0.976 -3.004
H 0.082 2.632 -2.368
H -1.528 2.828 -1.675
H -1.319 1.925 -3.176
H -2.765 -0.556 -1.768
H -2.933 0.442 -0.321
H -2.121 -1.124 -0.227

Bond lengths, start to saddle to product (Å; atoms in order): C5-Si7 1.89, 2.29, 3.53; O4-Si7 3.20, 1.96, 1.67


CC[C@@](Br)(N(C)O)[C@@](C)(N)O → CCC(Br)(C(C)=O)N(C)O.N (loss of ammonia)

Start (Å)
C -0.206 -0.952 2.685
C -0.513 0.079 1.611
C 0.324 -0.055 0.337
Br 2.183 0.436 0.810
N 0.379 -1.460 -0.045
C 1.029 -1.842 -1.284
O -0.934 -2.008 -0.058
C -0.140 0.960 -0.774
C -0.499 2.328 -0.211
N 0.763 1.177 -1.882
O -1.319 0.339 -1.306
H 0.843 -0.915 2.974
H -0.808 -0.742 3.569
H -0.435 -1.955 2.340
H -1.562 0.011 1.320
H -0.350 1.079 2.007
H 2.052 -1.469 -1.280
H 0.499 -1.500 -2.179
H 1.060 -2.929 -1.302
H -1.418 -1.463 -0.698
H -1.374 2.265 0.426
H -0.724 2.988 -1.048
H 0.332 2.748 0.356
H 1.397 1.934 -1.676
H 1.323 0.364 -2.091
H -1.399 0.689 -2.200

Saddle point (Å), 33.3 kcal/mol above the start
C -0.155 -1.009 2.704
C -0.476 0.064 1.677
C 0.292 -0.075 0.361
Br 2.190 0.391 0.736
N 0.289 -1.471 -0.046
C 0.934 -1.859 -1.288
O -1.067 -1.905 -0.106
C -0.256 0.937 -0.692
C -0.545 2.324 -0.143
N 0.665 1.088 -1.913
O -1.314 0.390 -1.393
H 0.909 -1.029 2.930
H -0.695 -0.800 3.626
H -0.449 -1.989 2.342
H -1.538 0.034 1.428
H -0.261 1.049 2.085
H 1.979 -1.551 -1.263
H 0.435 -1.471 -2.181
H 0.901 -2.945 -1.331
H -1.478 -1.247 -0.709
H -1.396 2.275 0.529
H -0.825 2.969 -0.977
H 0.310 2.749 0.382
H 0.930 2.046 -2.109
H 1.487 0.497 -1.908
H -0.368 0.648 -2.343

Product (Å), +2.2 kcal/mol from the start
C -0.398 -1.168 2.956
C -0.829 -0.121 1.943
C -0.043 -0.168 0.627
Br 1.799 0.429 0.985
N 0.054 -1.536 0.142
C 0.752 -1.754 -1.119
O -1.269 -2.054 0.021
C -0.684 0.828 -0.358
C -0.514 2.303 -0.157
N 1.574 1.586 -2.732
O -1.364 0.381 -1.262
H 0.658 -1.063 3.201
H -0.974 -1.047 3.871
H -0.562 -2.168 2.565
H -1.881 -0.265 1.692
H -0.723 0.881 2.358
H 1.792 -1.462 -0.998
H 0.308 -1.216 -1.960
H 0.708 -2.821 -1.315
H -1.679 -1.508 -0.669
H -0.405 2.566 0.891
H -1.366 2.813 -0.600
H 0.390 2.598 -0.690
H 2.083 2.101 -3.439
H 2.218 0.913 -2.339
H 0.856 1.061 -3.215

Changing bonds at start, saddle and product (Å; atoms numbered as listed): C8-N10 1.45, 1.54, 3.36; O11-H26 0.96, 1.37, 3.03; N10-H26 2.24, 1.20, 1.01